[R]C=CC=O with dimethylborane (addition): computed barriers for 8 substituents R (gas phase, no zero-point energy; relative to separate molecules; lowest routes found; machine-learned potential)

R = cyclobutyl: CBC.O=C/C=C/C1CCC1 → CB(C)C(C=O)CC1CCC1

| R | barrier (kcal/mol) | reaction energy (kcal/mol) |
|---|---|---|
| trimethylsilyl | 1.9 ± 0.8 | -32.7 ± 0.8 |
| methyl | 2.5 ± 0.6 | -29.3 ± 0.6 |
| cyclobutyl | 1.7 ± 0.8 | -29.3 ± 0.8 |
| dihydroxyboryl | 2.4 ± 0.7 | -36.4 ± 0.7 |
| 4-chlorophenyl | 6.1 ± 1.0 | -28.3 ± 1.0 |
| amino | 1.7 ± 0.6 | -21.2 ± 0.6 |
| H | 4.3 ± 0.5 | -33.2 ± 0.5 |
| dimethylphosphino | 4.9 ± 0.7 | -30.7 ± 0.7 |